Calculated reaction energies (gas phase, no zero-point energy; relative to separate molecules; closed-shell steps only; ±0.02 eV)

reactant: Br[c:2]1cnc[cH:1]c1
product: Br[CH:2]1C=NC=[C:1]=C1
bonds: broken C1–H3; formed C2–H3
reaction energy: 3.31 eV

* * *

reactant: CP[NH:4][S:3]CO[CH:2]=[CH2:1]
product: CP/[N:4]=[S:3]1\CO[CH:2]1[CH3:1]
bonds: broken N4–H5; formed C1–H5, C2–S3
reaction energy: 1.05 eV

reactant: CP[NH:3]SCO[CH:2]=[CH2:1]
product: CP[N:3]1SCO[CH:2]1[CH3:1]
bonds: broken N3–H4; formed C1–H4, C2–N3
reaction energy: -0.61 eV

reactant: C=COC[S:1][NH:2][PH:3]C
product: C=COC[S:1][PH:3](C)=[NH:2]
bonds: broken S1–N2; formed S1–P3
reaction energy: -0.30 eV

* * *

reactant: C1=[CH:3]C[CH:4]=C1.CC(=O)[C:2]1=[CH:1]CC1
product: CC(=O)[C@:2]12CC[C@H:1]1[C@@H:4]1C=C[C@H:3]2C1
bonds: formed C1–C4, C2–C3
reaction energy: -1.37 eV

reactant: C1=C(C([CH3:1])=[O:2])CC1.C1=C[CH:4]=[CH:3]C1
product: C1=C[CH2:4][CH:3]([O:2]C(C2=CCC2)=[CH2:1])C1
bonds: broken C1–H5; formed O2–C3, H5–C4
reaction energy: -0.10 eV

reactant: C1=C[CH:4]=C[CH2:3]1.C[C:1](C1=CCC1)=[O:2]
product: C[CH:1](C1=CCC1)[O:2][CH:4]1C=C[CH:3]=C1
bonds: broken C3–H5; formed C1–H5, O2–C4
reaction energy: 0.24 eV